Calculated reactions (gas phase, no zero-point energy; reactants and products apart; closed-shell steps only)

reactant: CC(=[CH2:1])[C:2](F)(C=O)[PH2:3]
product: C/C([CH2:1][PH2:3])=[C:2](\F)C=O
bonds: broken C2–P3; formed C1–P3
barrier: 192 ± 2 kJ/mol
reaction energy: -25 ± 2 kJ/mol

reactant: C=C(C)C(F)([PH2:1])[CH:2]=[O:3]
product: C=C(C)[C@]1(F)[PH:1][C@@H:2]1[OH:3]
bonds: broken P1–H4; formed P1–C2, O3–H4
barrier: 211 ± 2 kJ/mol
reaction energy: 44 ± 2 kJ/mol

reactant: C[C:2](C(F)(C=O)[PH2:3])=[CH2:1]
product: C[C:2]1([CH3:1])C(F)(C=O)[PH:3]1
bonds: broken P3–H4; formed C1–H4, C2–P3
barrier: 222 ± 2 kJ/mol
reaction energy: -22 ± 2 kJ/mol

reactant: C=C(C)[C:1](C=O)([F:2])[PH2:3]
product: C=C(C)[C:1](C=O)=[PH:3].[FH:2]
bonds: broken C1–F2, P3–H4; formed F2–H4
barrier: 225 ± 2 kJ/mol
reaction energy: 17 ± 2 kJ/mol

reactant: CC(=[CH2:1])[C:2](P)([F:3])[CH:4]=[O:5]
product: CC1=[C:2](P)[CH:4]([F:3])[O:5][CH2:1]1
bonds: broken C2–F3; formed C1–O5, F3–C4
barrier: 233 ± 2 kJ/mol
reaction energy: -60 ± 2 kJ/mol

reactant: C=C(C)[C:1](F)([PH2:2])[CH:3]=O
product: C=C(C)[C:1](F)=[PH:2].O=[CH2:3]
bonds: broken C1–C3, P2–H4; formed C3–H4
barrier: 280 ± 2 kJ/mol
reaction energy: 97 ± 2 kJ/mol

---

reactant: C[C@]1(CN)[C@H](Cl)C[CH2:1][C@@:2]1(N)[F:3]
product: C[C@]1(CN)[C@H](Cl)C[CH:1]=[C:2]1N.[FH:3]
bonds: broken C1–H4, C2–F3; formed F3–H4
barrier: 158 ± 3 kJ/mol
reaction energy: 83 ± 3 kJ/mol

reactant: C[C@:1]1(CN)[C@H](Cl)CC[C@:2]1(F)[NH2:3]
product: C[C@H:1](CN)[C@H](Cl)CC[C:2](F)=[NH:3]
bonds: broken C1–C2, N3–H4; formed C1–H4
barrier: 413 ± 3 kJ/mol
reaction energy: 55 ± 3 kJ/mol

reactant: C[C@]1(CN)[C@H](Cl)C[CH2:1][C@:2]1(F)[NH2:3]
product: C[C@](CN)([C@H](Cl)C[CH3:1])[C:2](F)=[NH:3]
bonds: broken C1–C2, N3–H4; formed C1–H4
barrier: 446 ± 3 kJ/mol
reaction energy: 56 ± 3 kJ/mol

---

reactant: CN[CH:1]1SC(C)(C)C=CC1=[S:2]
product: CN[C:1]1=C([SH:2])C=CC(C)(C)S1
bonds: broken C1–H3; formed S2–H3
barrier: 258 ± 3 kJ/mol
reaction energy: -25 ± 3 kJ/mol

---

reactant: C[C@H:1]1C=C([Si@H](S)C#N)[C@@H:2]2C[C@H:3]12
product: C[C:1]1=CC([SiH](S)C#N)=[CH:2]C[CH2:3]1
bonds: broken C1–H4, C2–C3; formed C3–H4
barrier: 218 ± 3 kJ/mol
reaction energy: -53 ± 3 kJ/mol

---

reactant: C[N:1]1[O:2][C:3]12[CH:4]=[C:5]2Cl
product: C[N:1]=[C:3]=[O:2].Cl[C:5]#[CH:4]
bonds: broken N1–O2, C3–C4, C3–C5
barrier: 98 ± 9 kJ/mol
reaction energy: -257 ± 2 kJ/mol

reactant: C[N:1]1[O:2][C:3]12C=[C:4]2Cl
product: C[N:1]1[C:3](=[O:2])C=[C:4]1Cl
bonds: broken N1–O2, C3–C4; formed N1–C4
barrier: 110 ± 9 kJ/mol
reaction energy: -340 ± 2 kJ/mol

reactant: ClC1=CC12[N:2]([CH3:1])[O:3]2
product: ClC1=CC1([N:2]=[CH2:1])[OH:3]
bonds: broken C1–H4, N2–O3; formed O3–H4
barrier: 180 ± 2 kJ/mol
reaction energy: -193 ± 2 kJ/mol

reactant: ClC1=C[C:4]12[N:2]([CH3:1])[O:3]2
product: ClC1=C[C:4]1=[O:3].[CH2:1]=[NH:2]
bonds: broken C1–H5, N2–O3, N2–C4; formed N2–H5
barrier: 207 ± 2 kJ/mol
reaction energy: -156 ± 2 kJ/mol

---

reactant: CC[C:2](=[CH2:1])[CH2:3]C(C)(C)C
product: CC[C@H:2]1[CH2:1][C@@H:3]1C(C)(C)C
bonds: broken C3–H4; formed C1–C3, C2–H4
barrier: 336 ± 9 kJ/mol
reaction energy: 24 ± 2 kJ/mol

reactant: CC(C)(C)C[C:2](C[CH3:3])=[CH2:1]
product: CC(C)(C)C[C:2]1([CH3:1])C[CH2:3]1
bonds: broken C3–H4; formed C1–H4, C2–C3
barrier: 343 ± 9 kJ/mol
reaction energy: 31 ± 2 kJ/mol

reactant: CC[C:2](CC(C)(C)[CH3:3])=[CH2:1]
product: CC[C:2]1([CH3:1])CC(C)(C)[CH2:3]1
bonds: broken C3–H4; formed C1–H4, C2–C3
barrier: 415 ± 2 kJ/mol
reaction energy: 8 ± 2 kJ/mol

reactant: C=C(CC)[CH2:1][C:2](C)(C)[CH3:3]
product: C=C(CC)[CH3:1].C[C:2](C)=[CH2:3]
bonds: broken C1–C2, C3–H4; formed C1–H4
barrier: 467 ± 2 kJ/mol
reaction energy: 88 ± 2 kJ/mol

---

reactant: FC1[CH:1]=[C:2]1S.NCB(CN)[CH3:3]
product: NCB(CN)[CH2:3][C@@H:1]1[C@@H](F)[C@H:2]1S
bonds: broken C3–H4; formed C1–C3, C2–H4
barrier: 326 ± 3 kJ/mol
reaction energy: -147 ± 3 kJ/mol